[1,3] shift of a group: 10 computed examples (gas phase, no zero-point energy; closed-shell steps only; machine-learned potential)

barrier, reaction energy in kcal/mol
FC1=C(CS)CCS1>>FC(=S)C1(CS)CC1  62.9 ± 2.1  11.7 ± 0.6
NN1[C@@H]2C=C[C@@]1(F)C2>>NN1[C@H]2C=CC[C@]21F  19.6 ± 2.1  -10.7 ± 0.6
CC/C(C)=N\C(Cl)N=O>>CCC(C)(Cl)/N=C/N=O  46.2 ± 2.1  -3.9 ± 0.6
CC/C(Cl)=C1/O[C@@H](Cl)[C@H]1Br>>CC[C@@](Cl)(Br)C1=C[C@H](Cl)O1  51.6 ± 2.1  7.6 ± 0.7
C[C@@H]1C=C[C@@](C)(OC#N)O1>>C[C@@H]1C=C[C@@](C)(N=C=O)O1  19.6 ± 0.7  -19.0 ± 0.7
C[C@@H]1[C@@H](F)N1C=O>>C[C@H]1N=CO[C@@H]1F  40.1 ± 0.5  -23.8 ± 0.5
CCOC1=CCCC1C#N>>CC[C@@H]1CC[C@H](C#N)C1=O  67.9 ± 2.1  -16.9 ± 0.7
O=C(/C=C\O)CB(O)O>>C=C(/C=C\O)OB(O)O  42.9 ± 0.6  -4.1 ± 0.6
C/C=C1/CNCC1Cl>>CC(Cl)C1=CCNC1  48.5 ± 0.6  0.2 ± 0.6
C[C@@H](F)C#C[C@@H](C)Br>>CC=C=C(F)C(C)Br  63.0 ± 0.6  0.3 ± 0.6